Calculated reactions, lowest barriers found (gas phase, electronic energies; products apart; from a machine-learned potential)

Reactant: C=CC(OC#N)c1cccs1
Product: O=C=NC/C=C/c1cccs1
Barrier: 12.4 ± 0.8 kcal/mol
Reaction energy: -29.2 ± 0.8 kcal/mol

Reactant: C=CC(OC#N)c1cccs1
Product: C=C/C=C1/SC=CC1N=C=O
Barrier: 16.8 ± 0.8 kcal/mol
Reaction energy: -10.9 ± 0.8 kcal/mol

Reactant: C=CC(OC#N)c1cccs1
Product: C=C/C=C1\SC=CC1N=C=O
Barrier: 18.2 ± 0.8 kcal/mol
Reaction energy: -11.0 ± 0.8 kcal/mol

Reactant: C=CC(OC#N)c1cccs1
Product: C=C=Cc1cccs1.N=C=O
Barrier: 34.8 ± 0.8 kcal/mol
Reaction energy: -1.0 ± 0.8 kcal/mol

Reactant: C=CC(OC#N)c1cccs1
Product: C=C[C@H]1OC2=N[C@H]3C=C[C@]21S3
Barrier: 60.5 ± 0.9 kcal/mol
Reaction energy: 44.5 ± 0.8 kcal/mol

Reactant: C=CC(NC(C)=O)OC#N
Product: CC(=O)N/C=C/CN=C=O
Barrier: 11.2 ± 0.7 kcal/mol
Reaction energy: -25.9 ± 0.7 kcal/mol

Reactant: C=CC(NC(C)=O)OC#N
Product: CC(=O)N/C=C\CN=C=O
Barrier: 12.9 ± 0.7 kcal/mol
Reaction energy: -26.0 ± 0.7 kcal/mol

Reactant: C=CC(NC(C)=O)OC#N
Product: C=C=CNC(C)=O.N=C=O
Barrier: 33.8 ± 0.7 kcal/mol
Reaction energy: 4.7 ± 0.7 kcal/mol

Reactant: C=CC(NC(C)=O)OC#N
Product: CC(=O)N1[C@@H](C)[C@H]1OC#N
Barrier: 73.3 ± 0.7 kcal/mol
Reaction energy: 18.1 ± 0.7 kcal/mol

Reactant: C=CC(NC(C)=O)OC#N
Product: CC1=NC(OC#N)CCO1
Barrier: 77.9 ± 0.7 kcal/mol
Reaction energy: -0.8 ± 0.7 kcal/mol

Reactant: C=CC(NC(C)=O)OC#N
Product: C=C=O.C=CC(N)OC#N
Barrier: 78.8 ± 0.7 kcal/mol
Reaction energy: 35.2 ± 0.7 kcal/mol

Reactant: C=CC(O)OC#N
Product: C=CC=O.N=C=O
Barrier: 13.4 ± 0.5 kcal/mol
Reaction energy: -15.5 ± 0.5 kcal/mol

Reactant: C=CC(O)OC#N
Product: O=C=NC/C=C/O
Barrier: 15.0 ± 0.5 kcal/mol
Reaction energy: -22.4 ± 0.5 kcal/mol

Reactant: C=CC(O)OC#N
Product: O=C=NC/C=C\O
Barrier: 17.1 ± 0.5 kcal/mol
Reaction energy: -23.0 ± 0.5 kcal/mol

Reactant: C=CC(O)OC#N
Product: C=CC=O.N#CO
Barrier: 35.2 ± 0.5 kcal/mol
Reaction energy: 9.1 ± 0.5 kcal/mol

Reactant: C=CC(O)OC#N
Product: C=C=CO.N=C=O
Barrier: 39.7 ± 0.5 kcal/mol
Reaction energy: 9.2 ± 0.5 kcal/mol

Reactant: C=CC(O)OC#N
Product: C=C=CO.N#CO
Barrier: 53.9 ± 0.5 kcal/mol
Reaction energy: 33.9 ± 0.5 kcal/mol

Reactant: C=CC(O)OC#N
Product: C[C@H]1O[C@@H]1OC#N
Barrier: 72.8 ± 0.5 kcal/mol
Reaction energy: 12.5 ± 0.5 kcal/mol

Reactant: C=CC([SiH3])OC#N
Product: O=C=NC/C=C/[SiH3]
Barrier: 15.2 ± 0.5 kcal/mol
Reaction energy: -30.2 ± 0.5 kcal/mol

Reactant: C=CC([SiH3])OC#N
Product: C=C=C[SiH3].N=C=O
Barrier: 39.1 ± 0.5 kcal/mol
Reaction energy: -5.5 ± 0.5 kcal/mol

Reactant: C=CC([SiH3])OC#N
Product: C=CC=[SiH2].N=C=O
Barrier: 39.2 ± 0.5 kcal/mol
Reaction energy: 1.3 ± 0.5 kcal/mol

Reactant: C=CC([SiH3])OC#N
Product: O=C=N[C@H]1C[C@@H]1[SiH3]
Barrier: 43.1 ± 0.5 kcal/mol
Reaction energy: -24.0 ± 0.5 kcal/mol

Reactant: C=CC([SiH3])OC#N
Product: [SiH3][C@H]1OC2=NC[C@H]21
Barrier: 68.6 ± 0.5 kcal/mol
Reaction energy: 45.6 ± 0.5 kcal/mol

Reactant: C=CC([SiH3])OC#N
Product: C#N.C=CC(=O)[SiH3]
Barrier: 70.0 ± 2.1 kcal/mol
Reaction energy: 0.6 ± 0.5 kcal/mol